Calculated barriers (electronic energies, gas phase; machine-learned potential)

Reactions of C=C=C(CSC=C)C(=O)C=C
- C=CC(=O)C(=C)C(=C)CC=S: barrier 24 ± 1 kcal/mol  ([3,3] sigmatropic shift)
- C=C=S.C=CC(=C)C(=O)C=C: barrier 47 ± 1 kcal/mol

Reactions of C=C(C(=O)O)[C@]12C[C@H]1N=C2F
- C=C(C(=O)O)C1=C(F)N=CC1: barrier 24 ± 2 kcal/mol  (ring opening)
- C=C1NC(F)=C1C(=C)C(=O)O: barrier 68 ± 2 kcal/mol
- C=C[C@]12C[C@H]1N=C2F.O=C=O: barrier 75 ± 1 kcal/mol  (loss of carbon dioxide)

Reactions of C/C=[N+](/C)COC
- C=C[N+](=C)C.CO: barrier 38 ± 1 kcal/mol  (loss of methanol)
- C=O.C=[N+](C)CC: barrier 41 ± 1 kcal/mol  (loss of formaldehyde)
- CC/[N+](C)=C\OC: barrier 59 ± 1 kcal/mol  ([1,3] hydrogen shift)
- C=O.CC=[N+](C)C: barrier 106 ± 2 kcal/mol  (loss of formaldehyde)